Calculated relative energies of isomers, eV (gas phase, electronic energies; best shapes found; ±0.03 eV)

[S-]CC(Cl)c1ccncc1 < SCC(Cl)=C1C=C[N-]C=C1 < Cl[CH-]CSc1ccncc1 < SCC(Cl)c1c[c-]ncc1
0.00, 0.75, 1.93, 2.38

Brc1ccc(-c2cccs2)[nH]1 < BrC1C=CC(c2cccs2)=N1 < BrC1=NC(c2cccs2)C=C1
0.00, 0.45, 0.70